Ring closure (ring of 5): 6 computed examples (electronic energies, gas phase; ±0.6 kcal/mol)

(reaction energy, barrier; kcal/mol)
[N-]=[N+]=C/C=C/C=O | O=CC1C=CN=N1 | -2.9 | 24.0
C=CC(=O)N=[N+]=[N-] | C=Cc1nnno1 | 12.9 | 18.3
CC/C=C/C(=O)N=[N+]=[N-] | CC/C=C/c1nnno1 | 12.8 | 18.9
CC(=C=O)C(C)(CN)CF | CC1=C([O-])[NH2+]CC1(C)CF | -0.2 | 1.6
C/C=C/C(=O)N=[N+]=[N-] | C/C=C/c1nnno1 | 12.9 | 18.9
COC(=O)/C=C/C=[N+]=[N-] | COC(=O)C1C=CN=N1 | -3.1 | 23.9